Computed reactions, easiest found (gas phase, electronic energies; reactants and products apart; closed-shell steps only; machine-learned potential)

**C[C@H](F)OC[C@@H](C)O**
  C=COCC(C)O.F   barrier 58.3 ± 0.6 kcal/mol, energy change +20.8 ± 0.6 kcal/mol
  C/C=C\OC(C)F.O   barrier 73.5 ± 0.6 kcal/mol, energy change +14.0 ± 0.6 kcal/mol
  C=C(C)O.CC(O)F   barrier 74.8 ± 0.6 kcal/mol, energy change +11.6 ± 0.6 kcal/mol
  C/C=C/OC(C)F.O   barrier 74.8 ± 0.6 kcal/mol, energy change +14.3 ± 0.6 kcal/mol
  C=CF.CC(O)CO   barrier 80.3 ± 0.6 kcal/mol, energy change +28.6 ± 0.6 kcal/mol
  C.CC(F)OCC=O   barrier 91.6 ± 0.6 kcal/mol, energy change +16.1 ± 0.6 kcal/mol
  CC=O.COC(C)F   barrier 106.2 ± 0.6 kcal/mol, energy change +17.5 ± 0.6 kcal/mol
**ON(F)C[C@@H]1C[C@H]1Br**
  F.O=NC[C@@H]1C[C@H]1Br   barrier 37.3 ± 0.6 kcal/mol, energy change -16.2 ± 0.6 kcal/mol
  F.O/N=C/[C@@H]1C[C@H]1Br   barrier 40.0 ± 0.6 kcal/mol, energy change -33.1 ± 0.6 kcal/mol
  ON(F)C/C=C/CBr   barrier 52.1 ± 2.1 kcal/mol, energy change -7.7 ± 0.6 kcal/mol
  F/N=C/[C@@H]1C[C@H]1Br.O   barrier 65.3 ± 0.6 kcal/mol, energy change -20.4 ± 0.6 kcal/mol
  ON(F)/C=C/CCBr   barrier 72.5 ± 0.6 kcal/mol, energy change -5.6 ± 0.6 kcal/mol
**C1=COC=CN=1.C=C(NS)OC**
  CO/C(CC1COC=C=N1)=N/S   barrier 35.1 ± 0.9 kcal/mol, energy change -35.7 ± 0.9 kcal/mol
  C=C(OC)N(S)C1CN=C=CO1   barrier 54.0 ± 0.9 kcal/mol, energy change -18.2 ± 0.8 kcal/mol
**CCCOC(Cl)=C=CO**
  CCCOC#CC=O.Cl   barrier 28.2 ± 0.6 kcal/mol, energy change +15.8 ± 0.6 kcal/mol
  CCCO/C(Cl)=C/C=O   barrier 41.5 ± 0.6 kcal/mol, energy change -24.6 ± 0.6 kcal/mol
  C=CC.O=C(Cl)/C=C\O   barrier 41.7 ± 0.6 kcal/mol, energy change -27.3 ± 0.6 kcal/mol
  CCCO.O=CC#CCl   barrier 45.6 ± 0.6 kcal/mol, energy change +20.5 ± 0.7 kcal/mol
  CCC=O.OCC#CCl   barrier 55.9 ± 0.6 kcal/mol, energy change +17.6 ± 0.6 kcal/mol
**CC(C)C(=O)C(=O)CCO**
  C=C(O)C(=O)C(C)C.C=O   barrier 40.4 ± 0.4 kcal/mol, energy change +23.8 ± 0.4 kcal/mol
  CC(C)C1(O)OCCC1=O   barrier 40.5 ± 0.4 kcal/mol, energy change -3.8 ± 0.4 kcal/mol
  CC(C)C1(O)O/C1=C/CO   barrier 59.2 ± 0.4 kcal/mol, energy change +36.3 ± 0.4 kcal/mol
  CC(C)=C(O)C(=O)CCO   barrier 75.3 ± 0.4 kcal/mol, energy change +6.2 ± 0.4 kcal/mol
  C=O.CC(=O)C(=O)C(C)C   barrier 93.2 ± 0.4 kcal/mol, energy change +19.7 ± 0.4 kcal/mol
**O=C=C=CCCl**
  C=CC(Cl)=C=O   barrier 55.3 ± 2.1 kcal/mol, energy change -10.2 ± 0.4 kcal/mol
  O=C=C1CC1Cl   barrier 58.3 ± 2.1 kcal/mol, energy change +3.2 ± 0.4 kcal/mol
  O=C=C/C=C/Cl   barrier 59.6 ± 0.5 kcal/mol, energy change -16.6 ± 0.4 kcal/mol
  C=C=C=C=O.Cl   barrier 74.5 ± 0.5 kcal/mol, energy change +18.3 ± 0.4 kcal/mol
**N=C1N=NC[SiH]1N**
  C=N/N=C1/N[SiH]1N   barrier 50.6 ± 0.5 kcal/mol, energy change +7.6 ± 0.5 kcal/mol
  N=C=NNC[Si-]=[NH2+]   barrier 61.0 ± 0.5 kcal/mol, energy change +28.0 ± 0.5 kcal/mol
  NC1=NN=C[SiH]1N   barrier 73.9 ± 0.6 kcal/mol, energy change -8.5 ± 0.5 kcal/mol
**C=CNC1=CCCC=C1**
  C=CNC1=CC=CCC1   barrier 43.6 ± 0.6 kcal/mol, energy change -2.2 ± 0.6 kcal/mol
  C=CNC1=CC[C@@H]2C[C@H]12   barrier 67.3 ± 0.6 kcal/mol, energy change +10.3 ± 0.6 kcal/mol
  C=CN[C@@H]1[C@H]2C=CC[C@H]21   barrier 77.0 ± 0.7 kcal/mol, energy change +14.1 ± 0.6 kcal/mol
  N=CCC1C=C=CCC1   barrier 87.8 ± 0.8 kcal/mol, energy change +39.5 ± 0.6 kcal/mol
**NC#CC1(F)CCO1**
  N=C=C=C(F)CCO   barrier 51.4 ± 0.6 kcal/mol, energy change -5.4 ± 0.6 kcal/mol
  NC1=C=C(F)CCO1   barrier 54.7 ± 0.6 kcal/mol, energy change -11.1 ± 0.6 kcal/mol
  C=C.NC#CC(=O)F   barrier 58.8 ± 0.6 kcal/mol, energy change -4.4 ± 0.6 kcal/mol
  C=C(F)C#CN.C=O   barrier 60.5 ± 2.1 kcal/mol, energy change +16.0 ± 0.6 kcal/mol
  N=C=CC1(F)CCO1   barrier 73.7 ± 0.6 kcal/mol, energy change -15.4 ± 0.6 kcal/mol
**CCC(C)CC#N**
  C/C=C/C.C=C=N   barrier 72.9 ± 0.5 kcal/mol, energy change +50.1 ± 0.5 kcal/mol
  C=C=N.C=CCC   barrier 73.0 ± 0.5 kcal/mol, energy change +52.5 ± 0.5 kcal/mol
  C/C=C\C.C=C=N   barrier 73.5 ± 0.5 kcal/mol, energy change +51.1 ± 0.5 kcal/mol
  CCC(C)C=C=N   barrier 93.7 ± 0.5 kcal/mol, energy change +27.7 ± 0.5 kcal/mol
  C[C@@H]1C[C]N[C@H]1C   barrier 93.7 ± 0.6 kcal/mol, energy change +38.5 ± 0.5 kcal/mol
  CCC1C[C]NC1   barrier 94.5 ± 0.5 kcal/mol, energy change +41.4 ± 0.5 kcal/mol
  [C-]#[N+]C(C)(C)CC   barrier 96.1 ± 0.5 kcal/mol, energy change +19.0 ± 0.5 kcal/mol
  C[C@@H]1CC(=N)[C@H]1C   barrier 104.5 ± 0.6 kcal/mol, energy change +20.9 ± 0.5 kcal/mol
  CCC1(C)CC1=N   barrier 115.6 ± 0.5 kcal/mol, energy change +38.1 ± 0.5 kcal/mol
**C=C(C)C(C)CC**
  C=C.CC=C(C)C   barrier 58.9 ± 0.3 kcal/mol, energy change +25.2 ± 0.3 kcal/mol
  CC1CCC1(C)C   barrier 73.8 ± 2.0 kcal/mol, energy change +2.9 ± 0.3 kcal/mol
  C[C@@H]1[C@H](C)C1(C)C   barrier 82.2 ± 2.0 kcal/mol, energy change +6.8 ± 0.3 kcal/mol
  C=CC.C=CCC   barrier 115.4 ± 0.3 kcal/mol, energy change +26.9 ± 0.3 kcal/mol
  C.C#CC(C)CC   barrier 117.4 ± 0.3 kcal/mol, energy change +33.2 ± 0.3 kcal/mol
  C#CC.CCCC   barrier 119.3 ± 0.3 kcal/mol, energy change +36.3 ± 0.3 kcal/mol
**CCC(C)S(C)=O**
  C/C=C\C.CSO   barrier 37.1 ± 0.5 kcal/mol, energy change +19.6 ± 0.5 kcal/mol
  [CH2-][S+](O)C(C)CC   barrier 48.6 ± 0.5 kcal/mol, energy change +27.8 ± 0.5 kcal/mol
  CC[C-](C)[S+](C)O   barrier 53.9 ± 0.5 kcal/mol, energy change +28.9 ± 0.5 kcal/mol
  C=C.C[CH-][S+](C)O   barrier 85.6 ± 0.5 kcal/mol, energy change +55.4 ± 0.5 kcal/mol
  C[CH-][S+](C)OCC   barrier 88.3 ± 0.5 kcal/mol, energy change +37.5 ± 0.5 kcal/mol
  CC[CH-][S+](C)OC   barrier 90.7 ± 0.5 kcal/mol, energy change +40.0 ± 0.5 kcal/mol